Computed reactions and their energies (electronic energies, gas phase; products apart; closed-shell steps only; ±0.6 kcal/mol)

COCO[C:1](O[NH2:3])=[O:2] → COCO[C:1]1([OH:2])O[NH:3]1 (rearrangement): broken N3–H4; formed C1–N3, O2–H4; ΔE = +26.6 kcal/mol

CO[CH2:1][O:2][C:3](=O)ON → CO[CH:1]=[O:2].NO[CH:3]=O (fragmentation): broken C1–H4, O2–C3; formed C3–H4; ΔE = +3.5 kcal/mol

NOC([O:4][CH2:3][O:2][CH3:1])=[O:5] → NOC(=[O:4])[O:5][CH3:1].[O:2]=[CH2:3] (loss of formaldehyde): broken C1–O2, C3–O4; formed C1–O5; ΔE = +14.4 kcal/mol

NO[C:2](OCO[CH3:1])=[O:3] → NO[C:2]1([OH:3])OCO[CH2:1]1 (rearrangement): broken C1–H4; formed C1–C2, O3–H4; ΔE = +5.9 kcal/mol